Computed reactions, easiest found (electronic energies, gas phase; relative to separate molecules; products apart, ions in contact; closed-shell steps only)

product, barrier, reaction energy (eV)

From NC1=CC=NC1.[SiH3]C1CN1
N[C@H]1C=CN([SiH2][C@H]2CN2)C1	1.23 ± 0.03	-1.33 ± 0.03  (addition)
N[C@H]1C=CN([SiH2][C@@H]2CN2)C1	1.48 ± 0.03	-1.27 ± 0.03  (addition)
N[C@]1([SiH2][C@H]2CN2)C=CNC1	1.61 ± 0.03	-0.56 ± 0.03  (addition)
N[C@]1([SiH2][C@@H]2CN2)C=CNC1	1.66 ± 0.03	-0.56 ± 0.03  (addition)
N[C@H]1C=CN([C@H]2N[C@H]2[SiH3])C1	3.18 ± 0.03	-0.30 ± 0.03  (addition)


From CC(CO)=[N+](C)C
CC(C=[OH+])N(C)C	1.91 ± 0.02	+1.88 ± 0.02  ([1,2] hydrogen shift)
C[NH+](C)C1(C)CO1	2.39 ± 0.02	+0.83 ± 0.02
C/C(=C\[OH2+])N(C)C	3.00 ± 0.02	+1.94 ± 0.02  ([1,2] hydrogen shift)
C=O.CC=[N+](C)C	3.65 ± 0.02	+0.44 ± 0.02  (loss of formaldehyde)
COC(C)=[N+](C)C	5.40 ± 0.03	-0.21 ± 0.02
C.C[N+](C)=C1CO1	5.41 ± 0.09	+1.71 ± 0.02  (loss of methane)


From C=CC(C)(CP)P(C)CO
C/C=C(\C)CP.C=PCO	2.08 ± 0.03	+1.11 ± 0.03
C=CC(C)(CP)PC.C=O	2.17 ± 0.03	+0.93 ± 0.03  (loss of formaldehyde)
C=CC(C)(CP)P(=C)(C)O	2.96 ± 0.09	-0.19 ± 0.03  ([1,2] shift of a group)
C[C@H]1PC[C@@]1(C)P(C)CO	3.34 ± 0.03	-0.32 ± 0.03
CP(CO)C1(C)CCPC1	3.42 ± 0.03	-0.97 ± 0.03
CC1(CP)CCCP1CO	4.07 ± 0.03	-0.68 ± 0.03


From C1=CC2(CN2)N1.O=C1C=C(Cl)C1
[O-]C1=CC(Cl)([NH+]2CC23C=CN3)C1	0.76 ± 0.04	+0.45 ± 0.04  (addition)
O[C@]1([C@@H]2C=N[C@]23CN3)C=C(Cl)C1	1.15 ± 0.04	-0.97 ± 0.04  (addition)
O=C1C[C@H](Cl)[C@H]1[C@@H]1C=N[C@]12CN2	1.34 ± 0.04	-1.63 ± 0.04  (addition)
OC1=C[C@](Cl)([C@@H]2N[C@@]23C=CN3)C1	3.55 ± 0.09	-0.79 ± 0.04  (addition)


From CC(C)(N)CCBr
Br.C=CC(C)(C)N	2.39 ± 0.02	+0.93 ± 0.02  (loss of hydrogen bromide)
CC1(C)CC[NH2+]1.[Br-]	2.52 ± 0.02	+0.43 ± 0.02  (loss of bromide)
CC(C)=N.CCBr	4.43 ± 0.02	+0.67 ± 0.02
CC(C)(CN)CBr	5.07 ± 0.03	+0.03 ± 0.02
CCC(C)(N)CBr	5.15 ± 0.02	0.00 ± 0.02


From OC#CPO.S=C1NN1S
O=C=C(PO)C1(S)NN1S	0.49 ± 0.03	-2.34 ± 0.03  (addition)


From N#COC1NOC1=O
N=C=O.O=C1C=NO1	0.86 ± 0.02	-0.61 ± 0.02  (loss of isocyanic acid)
N#COC=N.O=C=O	1.40 ± 0.03	-2.81 ± 0.02  (retro-[2+2] cycloaddition)
N#CO.O=C1C=NO1	2.06 ± 0.03	+0.46 ± 0.02
O=C=NOC1=CNO1	2.67 ± 0.02	+2.48 ± 0.02  ([3,3] sigmatropic shift)
N#COC(=C=O)NO	3.63 ± 0.02	+0.99 ± 0.02
N#COC1=C(O)ON1	4.25 ± 0.02	+1.57 ± 0.02  ([1,3] hydrogen shift)


From O=C=C=C1COSC1
C=C(C#C[O-])C[S+]=O	1.76 ± 0.09	+1.21 ± 0.09  (ring opening)
C=O.O=C=C=C1CS1	2.70 ± 0.09	+0.88 ± 0.02  (loss of formaldehyde)
O=C=CC1=COSC1	2.87 ± 0.03	-0.69 ± 0.02  ([1,3] hydrogen shift)
OC#CC1=COSC1	3.36 ± 0.03	+0.57 ± 0.02  ([1,5] hydrogen shift)


From OC1(F)CO/C1=N\S
[O-]C1(F)CO/C1=[NH+]\S	1.96 ± 0.03	+1.19 ± 0.02  ([1,4] hydrogen shift)
OCC(O)(F)C#[N+][S-]	1.96 ± 0.02	+0.24 ± 0.02
F.O=C1CO/C1=N\S	2.06 ± 0.02	+0.38 ± 0.02  (loss of hydrogen fluoride)
C=C(O)F.O=C=NS	2.43 ± 0.02	+0.01 ± 0.02  (retro-[2+2] cycloaddition)
O=C(F)CO/C=N\S	3.06 ± 0.02	-0.64 ± 0.02


From CCN1C(NP)OC1(C)C
CC(C)=O.CC/N=C\NP	1.46 ± 0.03	+0.20 ± 0.03  (retro-[2+2] cycloaddition)
CC(C)=O.CC/N=C/NP	1.69 ± 0.03	-0.13 ± 0.03  (retro-[2+2] cycloaddition)
CCN=C(C)C.O=CNP	1.70 ± 0.03	-0.25 ± 0.03  (retro-[2+2] cycloaddition)
CCNC(C)(C)O/C=N/P	2.08 ± 0.03	-0.17 ± 0.03


From OCC1=NCC2CN12
OCC1=NCCC=N1	2.02 ± 0.02	-0.73 ± 0.02
C=C/N=C(/CO)N=C	2.07 ± 0.09	+0.38 ± 0.02
OCC1=NCC=CN1	2.37 ± 0.02	-0.87 ± 0.02


From CS(=O)c1c[nH]c(=O)nc1N
CS(=O)c1cnc(O)nc1N	1.58 ± 0.03	-0.05 ± 0.03  ([1,3] hydrogen shift)
[CH2-][S+](O)c1c[nH]c(=O)nc1N	2.35 ± 0.03	+1.35 ± 0.03  ([1,3] hydrogen shift)
CS(=O)c1cnc(=O)[nH]c1N	3.13 ± 0.03	+0.24 ± 0.03  ([1,5] hydrogen shift)
CSOc1c[nH]c(=O)nc1N	3.21 ± 0.03	+0.36 ± 0.03  ([1,2] shift of a group)